Calculated reaction energies (gas phase, no zero-point energy; products apart; closed-shell steps only; from a machine-learned potential)

Start: CCN1N=CC(C)O[SiH2]1

| product | reaction energy (kJ/mol) | kind |
|---|---|---|
| C/C=C\N=[N+](\CC)[SiH2][O-] | +145 ± 3 | ring opening |
| C=C/C=N\N(CC)[SiH2]O | +42 ± 3 |  |
| C/C=N\[SiH2]OC(C)C=N | -16 ± 3 |  |
| C/C=N/[SiH2]OC(C)C=N | -20 ± 3 |  |
| C=C.CC1CN=N[SiH2]O1 | +170 ± 3 | loss of ethylene |
| CCN1N[C]C(C)O[SiH2]1 | +171 ± 3 | [1,2] hydrogen shift |

---

Start: C=C(C=C=O)OC

| product | reaction energy (kJ/mol) | kind |
|---|---|---|
| COC1=CC(=O)C1 | -9 ± 1 | ring closure (ring of 4) |
| C=C(C#CO)OC | +142 ± 1 |  |

---

Start: C=C/C=C1\CNCO1

| product | reaction energy (kJ/mol) | kind |
|---|---|---|
| C/C=C\C1=CNCO1 | +16 ± 2 | [1,5] hydrogen shift |
| C1=CC2(C1)CNCO2 | +62 ± 2 | ring closure (ring of 4) |
| C=C/C=C(/O)CN=C | +33 ± 2 |  |
| C=CCC(=O)CN=C | +15 ± 2 |  |
| C/C=C\C12CN1CO2 | +157 ± 2 |  |

---

Start: C#CC[Si@@]1(C)[SiH2]C(=C)C[C@@H]1O

| product | reaction energy (kJ/mol) | kind |
|---|---|---|
| C#CC[Si](C)(C=O)[SiH2]C(=C)C | +35 ± 3 |  |
| C[Si@@]12C=C=CC[C@H](C[C@@H]1O)[SiH2]2 | +167 ± 3 |  |

---

Start: CC=C=NC(C)=N

| product | reaction energy (kJ/mol) | kind |
|---|---|---|
| CC#N.CCC#N | -93 ± 2 |  |
| C=C=N.CCC#N | +24 ± 2 |  |
| CC(=N)C(C)C#N | -109 ± 2 | [1,3] shift of a group |
| CC#N.CC=C=N | +22 ± 2 |  |
| C=CC1=NC1(C)N | +54 ± 2 |  |
| C=C(N)N=C=CC | +28 ± 2 | [1,3] hydrogen shift |

---

Start: CCCC(N)/C=C(/C)O

| product | reaction energy (kJ/mol) | kind |
|---|---|---|
| CC(=O)/C=C/N.CCC | +37 ± 3 |  |
| CCCC(N)CC(C)=O | -25 ± 3 | [1,3] hydrogen shift |
| CC/C=C/C=C(/C)O.N | +65 ± 3 | loss of ammonia |
| CCC[C@@H]1N[C@H]1[C@H](C)O | +69 ± 3 |  |
| C.CCCC(N)C=C=O | +88 ± 3 | loss of methane |